Computed reactions and their energies (electronic energies, gas phase; reactants and products apart; closed-shell steps only; machine-learned potential, ±2 kJ/mol)

From C=CC([SiH3])S(C)=O
  C/C=C/[SiH3].C=S=O   ΔE 60 kJ/mol
  C=C[C-]([SiH3])[S+](C)O   ΔE 73 kJ/mol  ([1,3] hydrogen shift)
  C=CC([SiH3])[S+]([CH2-])O   ΔE 115 kJ/mol  ([1,3] hydrogen shift)
  CS(=O)C1([SiH3])CC1   ΔE 11 kJ/mol
  C/C=C(\[SiH3])S(C)=O   ΔE -16 kJ/mol  ([1,3] hydrogen shift)
  C[S+]1OCC[C-]1[SiH3]   ΔE 82 kJ/mol

From FCOC[SiH3].NCC1=NOC1
  NCC1CON1[SiH2]COCF   ΔE -109 kJ/mol  (addition)

From C=C(CS)OC.C=CCCCS
  COC(CS)CC/C=C/CCS   ΔE -85 kJ/mol  (addition)